Computed barriers and reaction energies (gas phase, electronic energies; products apart; from a machine-learned potential, ±0.6 kcal/mol)

CCO/[C:2](C[SH:3])=[CH:1]/C → CCO[C:2]1([CH2:1]C)C[S:3]1 (rearrangement): broken S3–H4; formed C1–H4, C2–S3; barrier 43.1 kcal/mol; reaction energy -2.4 kcal/mol

C/[CH:1]=C(\CS)[O:2][CH2:3][CH3:4] → C[CH2:1]C(CS)=[O:2].[CH2:3]=[CH2:4] (loss of ethylene): broken O2–C3, C4–H5; formed C1–H5; barrier 48.4 kcal/mol; reaction energy 7.0 kcal/mol

CCO/C(=C/[CH3:1])[CH2:2][SH:3] → CCOC(C=[CH2:1])=[CH2:2].[SH2:3] (loss of hydrogen sulfide): broken C1–H4, C2–S3; formed S3–H4; barrier 58.7 kcal/mol; reaction energy 17.6 kcal/mol

CC[O:3]/[C:2](CS)=[CH:1]/C → CC[OH:3].C[C:1]#[C:2]CS (loss of ethanol): broken C1–H4, C2–O3; formed O3–H4; barrier 80.8 kcal/mol; reaction energy 31.7 kcal/mol